Calculated reactions, lowest barriers found (electronic energies, gas phase; reactants and products apart; closed-shell steps only)

reactant: C=C(C)C(CC)(NC)C(C)C
product: C=C(C)/C(CC)=N\C.CCC
barrier: 102 ± 1 kcal/mol
reaction energy: 11 ± 1 kcal/mol

reactant: N=C/C(Cl)=C\N.NC#CN=S
product: N/C=C(/Cl)C1NSN=C=C1N
barrier: 2 ± 2 kcal/mol
reaction energy: -26 ± 2 kcal/mol

reactant: N=C/C(Cl)=C\N.NC#CN=S
product: N=C[C@]1(Cl)C(N)=C=NS[C@@H]1N
barrier: 15 ± 2 kcal/mol
reaction energy: -25 ± 2 kcal/mol

reactant: C=C(N)C1CCC(=O)O1
product: C=C1NC(=O)CCC1O
barrier: 57 ± 1 kcal/mol
reaction energy: -4 ± 1 kcal/mol

reactant: C=C(N)C1CCC(=O)O1
product: C=C1N[C@]2(O)CC[C@H]1O2
barrier: 60 ± 1 kcal/mol
reaction energy: 15 ± 1 kcal/mol

reactant: C=C(N)C1CCC(=O)O1
product: N=C1CC1CCC(=O)O
barrier: 65 ± 1 kcal/mol
reaction energy: 28 ± 1 kcal/mol

reactant: C=C(N)C1CCC(=O)O1
product: C=C(N)/C=C\CC(=O)O
barrier: 77 ± 1 kcal/mol
reaction energy: 7 ± 1 kcal/mol

reactant: C=C(N)C1CCC(=O)O1
product: C=C(N)C(=O)CCC=O
barrier: 78 ± 1 kcal/mol
reaction energy: 16 ± 1 kcal/mol

reactant: C=C(N)C1CCC(=O)O1
product: C=C(N)C1CC=C(O)O1
barrier: 80 ± 1 kcal/mol
reaction energy: 26 ± 1 kcal/mol

reactant: C=C(N)C1CCC(=O)O1
product: N=C1C[C@]2(O)CC[C@H]1O2
barrier: 89 ± 1 kcal/mol
reaction energy: 12 ± 1 kcal/mol

reactant: OCC1=CC(c2cccs2)C1
product: C=C(/C=C/c1cccs1)CO
barrier: 30 ± 1 kcal/mol
reaction energy: -14 ± 1 kcal/mol

reactant: OCC1=CC(c2cccs2)C1
product: OCC1=C[C@H]2[C@@H]1[C@@]21CC=CS1
barrier: 85 ± 2 kcal/mol
reaction energy: 41 ± 1 kcal/mol

reactant: OCC1=CC(c2cccs2)C1
product: C1=CC(c2cccs2)C1.C=O
barrier: 94 ± 1 kcal/mol
reaction energy: 22 ± 1 kcal/mol

reactant: CNN(C)CN
product: N.[CH2-]/[N+](C)=N/C
barrier: 57 ± 1 kcal/mol
reaction energy: 32 ± 1 kcal/mol

reactant: CNN(C)CN
product: C=N.CNCN
barrier: 70 ± 1 kcal/mol
reaction energy: 0 ± 1 kcal/mol

reactant: CNN(C)CN
product: C=NCN.CN
barrier: 75 ± 1 kcal/mol
reaction energy: -2 ± 1 kcal/mol

reactant: O[C@@H]1CO[C@H](F)OC1
product: OCC(O)CO[C]F
barrier: 74 ± 1 kcal/mol
reaction energy: 45 ± 1 kcal/mol

reactant: O[C@@H]1CO[C@H](F)OC1
product: COC(F)OCC=O
barrier: 95 ± 1 kcal/mol
reaction energy: 13 ± 1 kcal/mol

reactant: CC(=O)CC1=CCC1
product: C=CC(=C)CC(C)=O
barrier: 37 ± 1 kcal/mol
reaction energy: -10 ± 1 kcal/mol

reactant: CC(=O)CC1=CCC1
product: C=C(O)CC1=CCC1
barrier: 69 ± 1 kcal/mol
reaction energy: 11 ± 1 kcal/mol

reactant: CC(=O)CC1=CCC1
product: C[C@]1(O)CC2=CC[C@H]21
barrier: 72 ± 1 kcal/mol
reaction energy: 41 ± 1 kcal/mol

reactant: CC(=O)CC1=CCC1
product: C[C@H]1CC2=CC[C@@H]2O1
barrier: 85 ± 1 kcal/mol
reaction energy: 18 ± 1 kcal/mol

reactant: C1=C(c2cccs2)CC1
product: C=CC(=C)c1cccs1
barrier: 35 ± 1 kcal/mol
reaction energy: -6 ± 1 kcal/mol

reactant: C1=C(c2cccs2)CC1
product: C=C=CC(=S)C1=CCC1
barrier: 107 ± 1 kcal/mol
reaction energy: 45 ± 1 kcal/mol

reactant: C=C(C)/N=C(\N)C(=O)OC
product: COC(=O)C(=N)N=C(C)C
barrier: 31 ± 1 kcal/mol
reaction energy: 1 ± 1 kcal/mol

reactant: C=C(C)/N=C(\N)C(=O)OC
product: C.C=C=NC(=N)C(=O)OC
barrier: 79 ± 1 kcal/mol
reaction energy: 36 ± 1 kcal/mol

reactant: CCCCC(=S)C1(C)CO1
product: C=[O+]/C(C)=C(\[S-])CCCC
barrier: 47 ± 2 kcal/mol
reaction energy: 31 ± 1 kcal/mol

reactant: CCCCC(=S)C1(C)CO1
product: CCCC[C-]1[S+]2OCC12C
barrier: 57 ± 1 kcal/mol
reaction energy: 40 ± 1 kcal/mol

reactant: CCCCC(=S)C1(C)CO1
product: C=C(CO)C(=S)CCCC
barrier: 67 ± 1 kcal/mol
reaction energy: -10 ± 1 kcal/mol

reactant: S[C@]12CC[C@H](C1)NCO2
product: OCNC1CCC(=S)C1
barrier: 38 ± 1 kcal/mol
reaction energy: 6 ± 1 kcal/mol

reactant: S[C@]12CC[C@H](C1)NCO2
product: C=N[C@@H]1CC[C@@](O)(S)C1
barrier: 55 ± 1 kcal/mol
reaction energy: 6 ± 1 kcal/mol

reactant: S[C@]12CC[C@H](C1)NCO2
product: OCNC1CC=C(S)C1
barrier: 65 ± 1 kcal/mol
reaction energy: 8 ± 1 kcal/mol

reactant: S[C@]12CC[C@H](C1)NCO2
product: CCC1CC(=S)OCN1
barrier: 74 ± 1 kcal/mol
reaction energy: 1 ± 1 kcal/mol

reactant: S[C@]12CC[C@H](C1)NCO2
product: OCNC1C=C(S)CC1
barrier: 74 ± 1 kcal/mol
reaction energy: 9 ± 1 kcal/mol

reactant: S[C@]12CC[C@H](C1)NCO2
product: CC1CCC(=S)OCN1
barrier: 76 ± 1 kcal/mol
reaction energy: 1 ± 1 kcal/mol

reactant: S[C@]12CC[C@H](C1)NCO2
product: S[C@@]12[CH-][C@@H](CC1)[NH2+]CO2
barrier: 76 ± 1 kcal/mol
reaction energy: 72 ± 1 kcal/mol

reactant: C=NC1NC1=C.OC1CNSC1
product: C=N[C@H]1N[C@]1(C)N1C[C@H](O)CS1
barrier: 36 ± 1 kcal/mol
reaction energy: -36 ± 1 kcal/mol